Calculated reactions (gas phase, electronic energies; relative to separate molecules; machine-learned potential, ±0.8 kcal/mol)

reaction, barrier (kcal/mol)
O=C=CC1CO1.c1ccncc1 -> O=C1[C@@H]2C=C[C@@H](N=C2)[C@H]1[C@H]1CO1 | 38
O=C=CC1CO1.c1ccncc1 -> O=C(/C=C1\CO1)C1CC=CC=N1 | 62
O=C=CC1CO1.c1ccncc1 -> O=C=C[C@@]1([C@@H]2C=CCC=N2)CO1 | 65
O=C=CC1CO1.c1ccncc1 -> O=C=C[C@@]1([C@@H]2C=CCN=C2)CO1 | 68
CC(=O)C=C=O.c1cc[nH]c1 -> CC(=O)/C=C1\O[C@@H]2C=C[C@H]1N2 | 19
CC(=O)C=C=O.c1cc[nH]c1 -> CC(=O)CC(=O)n1cccc1 | 49
CC(=O)C=C=O.c1cc[nH]c1 -> CC(=O)CC(=O)c1cc[nH]c1 | 58
CC(=O)C=C=O.c1cc[nH]c1 -> O=C=CC(=O)CC1C=CCN1 | 60
CC(=O)C=C=O.c1cc[nH]c1 -> C/C(O)=C\C(=O)c1ccc[nH]1 | 62
CC(=O)C=C=O.c1cc[nH]c1 -> C/C(O)=C\C(=O)c1cc[nH]c1 | 69
O=C=CC=O.c1cc[nH]c1 -> O=C(/C=C\O)C1C=CC=N1 | 11
O=C=CC=O.c1cc[nH]c1 -> O=C(/C=C\O)c1ccc[nH]1 | 12
O=C=CC=O.c1cc[nH]c1 -> O=C/C=C1\O[C@@H]2C=C[C@H]1N2 | 21
O=C=CC=O.c1cc[nH]c1 -> O=C/C=C(\O)C1C=CN=C1 | 42
O=C=CC=O.c1cc[nH]c1 -> O=C=C=COC1C=CNC1 | 47
O=C=CC=O.c1cc[nH]c1 -> O=C=CC(=O)C1C=CCN1 | 49
O=C=CF.c1cc[nH]c1 -> F/C=C1/O[C@@H]2C=C[C@H]1N2 | 9
O=C=CF.c1cc[nH]c1 -> O=C1[C@@H](F)[C@H]2C=CN[C@@H]12 | 19
O=C=CF.c1cc[nH]c1 -> O=C1[C@@H](F)[C@@H]2C=C[C@H]1N2 | 22
O=C=CF.c1cc[nH]c1 -> O/C(=C/F)C1C=CN=C1 | 33
O=C=CF.c1cc[nH]c1 -> O=C(CF)n1cccc1 | 36
O=C=CF.c1cc[nH]c1 -> O=C(CF)C1C=CN=C1 | 42
C=C=O.c1cc[nH]c1 -> C=C1O[C@@H]2C=C[C@H]1N2 | 23
C=C=O.c1cc[nH]c1 -> O=C1C[C@@H]2C=CN[C@H]12 | 29
C=C=O.c1cc[nH]c1 -> O=C1C[C@@H]2C=C[C@H]1N2 | 36
C=C=O.c1cc[nH]c1 -> C=C(O)n1cccc1 | 42
C=C=O.c1cc[nH]c1 -> CC(=O)C1C=CC=N1 | 45
C=C=O.c1cc[nH]c1 -> C=C(O)C1C=CN=C1 | 45
O=C=COC(F)(F)F.c1cc[nH]c1 -> FC(F)(F)O/C=C1\O[C@@H]2C=C[C@H]1N2 | 7
O=C=COC(F)(F)F.c1cc[nH]c1 -> O=C1[C@@H]2C=CN[C@@H]2[C@H]1OC(F)(F)F | 16
O=C=COC(F)(F)F.c1cc[nH]c1 -> O=C(COC(F)(F)F)C1C=CC=N1 | 23
O=C=COC(F)(F)F.c1cc[nH]c1 -> O/C(=C\OC(F)(F)F)C1C=CN=C1 | 32
O=C=COC(F)(F)F.c1cc[nH]c1 -> O=C(COC(F)(F)F)n1cccc1 | 35
O=C=COC(F)(F)F.c1cc[nH]c1 -> O=C=C(OC(F)(F)F)C1C=CCN1 | 48
O=C=CC1CO1.c1cc[nH]c1 -> O=C(C[C@@H]1CO1)[C@H]1C=CN=C1 | 44
O=C=CC1CO1.c1cc[nH]c1 -> C(#C[C@@H]1CO1)O[C@H]1CC=CN1 | 49
O=C=CC1CO1.c1cc[nH]c1 -> O[C][C@@H]([C@H]1C=CN=C1)[C@@H]1CO1 | 78
O=C=Cc1ccccc1.c1cc[nH]c1 -> O=C1C=C2C=CC=C[C@@H]2[C@@H]2NC=C[C@H]12 | 37
O=C=Cc1ccccc1.c1cc[nH]c1 -> O=C/C=C1/C=CC=CC1c1cc[nH]c1 | 67
C=C(C)C=C=O.c1cc[nH]c1 -> CC1=CC(=O)[C@@H]2NC=C[C@@H]2C1 | 25
C=C(C)C=C=O.c1cc[nH]c1 -> C=C(C)[C@@H]1C(=O)[C@H]2C=C[C@@H]1N2 | 33
C=C(C)C=C=O.c1cc[nH]c1 -> C[C@@]1(C=C=O)C[C@@H]2C=C[C@H]1N2 | 33
C=C(C)C=C=O.c1cc[nH]c1 -> CC1=CC(=O)[C@@H]2C=CN[C@@H]2C1 | 35
C=C(C)C=C=O.c1cc[nH]c1 -> CC(C)=CC(=O)c1cc[nH]c1 | 38
C=C(C)C=C=O.c1cc[nH]c1 -> C=C(C=C=O)CC1CC=CN1 | 47
C=C(C)C=C=O.c1cc[nH]c1 -> C=C(C=C=O)CC1C=CNC1 | 51
O=C=Cc1ccc(Cl)cc1.c1cc[nH]c1 -> O=C1C=C2C=CC(Cl)=C[C@@H]2[C@@H]2NC=C[C@H]12 | 36
O=C=Cc1ccc(Cl)cc1.c1cc[nH]c1 -> O=C(Cc1ccc(Cl)cc1)C1C=CC=N1 | 37
O=C=CB(O)O.[SiH4] -> O=CC([SiH3])B(O)O | 35
O=C=CB(O)O.[SiH4] -> O=C=CBO.O[SiH3] | 35
O=C=CB(O)O.[SiH4] -> O=C=CB(O)O[SiH3].[H][H] | 41
O=C=CB(O)O.[SiH4] -> O=C=C[SiH3].OBO | 45
O=C=CF.[SiH4] -> O=CC(F)[SiH3] | 18
O=C=CF.[SiH4] -> F/C=C/O[SiH3] | 22
O=C=CF.[SiH4] -> O=C=C(F)[SiH3].[H][H] | 65